Computed reactions, easiest found (gas phase, electronic energies; reactants and products apart; from a machine-learned potential)

CO[C@@H]1[C@@H]2CO[C@H]1[C@]2(N)S

| product | barrier (kcal/mol) | reaction energy (kcal/mol) | kind |
|---|---|---|---|
| CO[C@@H]1[C@@H]2CO[C@H]1[C@]2([NH3+])[S-] | 29 ± 1 | 18 ± 1 | [1,3] hydrogen shift |
| CO[C@H]1[C@H]2OC[C@@H]1C2=N.S | 47 ± 1 | 22 ± 1 | loss of hydrogen sulfide |
| CO[C@@H]1CCO[C@H]1C(N)=S | 51 ± 1 | -35 ± 1 |  |
| CO[C@H]1COC[C@@H]1C(N)=S | 56 ± 1 | -31 ± 1 |  |
| CO[C@H]1[CH-][OH+]C[C@@H]1C(=N)S | 63 ± 1 | 53 ± 1 |  |

* * *

C=C[SiH2]Cl.Oc1ccccc1

| product | barrier (kcal/mol) | reaction energy (kcal/mol) | kind |
|---|---|---|---|
| O=C1C=CC=CC1CC[SiH2]Cl | 31 ± 1 | -7 ± 1 | addition |
| OC1=C[C@H]2C=C[C@@H]1C[C@@H]2[SiH2]Cl | 32 ± 1 | 2 ± 1 | [4+2] cycloaddition |
| OC1=C[C@H]2C=C[C@@H]1C[C@H]2[SiH2]Cl | 33 ± 1 | 3 ± 1 | [4+2] cycloaddition |
| C[C@H]([SiH2]Cl)[C@H]1C=CC=CC1=O | 34 ± 1 | -5 ± 1 | addition |
| C=C[Si@H](Cl)[C@H]1C=CCC=C1O | 44 ± 1 | 0 ± 1 | addition |
| C=C([SiH2]Cl)C1C=CCC(O)=C1 | 64 ± 1 | 9 ± 1 | addition |

* * *

C=C(C)[SiH2]Cl.C=COC

| product | barrier (kcal/mol) | reaction energy (kcal/mol) | kind |
|---|---|---|---|
| C=C(CC(C)OC)[SiH2]Cl | 37 ± 1 | -24 ± 1 | addition |
| C=C(CCCOC)[SiH2]Cl | 40 ± 1 | -20 ± 1 | addition |
| COCCC/C(C)=[SiH]/Cl | 41 ± 1 | 3 ± 1 | addition |
| C=C(C)[SiH](Cl)CCOC | 46 ± 1 | -30 ± 1 | addition |
| C=C.C=C(C)[SiH](Cl)OC | 50 ± 1 | -37 ± 1 |  |
| C=C(C)[Si@H](Cl)[C@H](C)OC | 60 ± 1 | -26 ± 1 | addition |
| CC(C)(CCC=O)[SiH2]Cl | 68 ± 2 | -40 ± 1 |  |
| CO[C@@H]1C[C@](C)([SiH2]Cl)C1 | 78 ± 1 | -18 ± 1 | [2+2] cycloaddition |